Calculated reactions, lowest barriers found (electronic energies, gas phase; reactants and products apart; closed-shell steps only; machine-learned potential)

product, barrier, reaction energy (kcal/mol)

# O=C1CCCC1CF
C=C1CCCC1=O.F	60 ± 1	11 ± 1  (loss of hydrogen fluoride)
OC1=C(CF)CCC1	74 ± 1	11 ± 1  ([1,3] hydrogen shift)
OC1=CCCC1CF	77 ± 1	11 ± 1  ([1,3] hydrogen shift)
O=CCCC/C=C\F	81 ± 1	23 ± 1
O=C1CCCC(F)C1	85 ± 1	-6 ± 1
F.O=C1CC[C@H]2C[C@@H]12	86 ± 1	16 ± 1  (loss of hydrogen fluoride)
O=C=CCCCCF	87 ± 1	23 ± 1
CCCC(=C=O)CF	88 ± 1	22 ± 1
O=CCC/C=C/CF	90 ± 1	23 ± 1
C=CCC(C=O)CF	92 ± 1	25 ± 1
C=CC/C(O)=C/CF	92 ± 2	28 ± 1
C=CC(CF)C(=C)O	94 ± 2	30 ± 1
C=CC/C(O)=C\CF	94 ± 2	30 ± 1
O[C@]12C[C@H]1C[C@@H]2CF	102 ± 2	42 ± 1

* * *

# CC[C@](C)(N)N([SiH3])[C@H](S)NC
CCC(C)=N.CNC(S)N[SiH3]	49 ± 1	8 ± 1
CC[C@](C)(N)[SiH2]N[C@H](S)NC	94 ± 1	-12 ± 1
CC.CNC(S)N([SiH3])C(C)=N	97 ± 1	2 ± 1  (loss of ethane)

* * *

# C[C@H](F)[C@@](C)(C#CN=O)NN
C[C@H](F)[C@@]1(C)C(=C=NO)N1N	46 ± 1	-2 ± 1
C[C@H](F)[C@@]1(NN)CC1=C=NO	68 ± 1	-5 ± 1
C[C@H](F)[C@@]1(C)/C(=C\N=O)N1N	76 ± 2	-10 ± 1

* * *

# CC(=O)O[C@H]1CC[C@@H](CF)C1=O
C[C@@]1(O)OC2=C(O1)[C@H](CF)CC2	50 ± 1	25 ± 1
CC(=O)O.O=C1C=CCC1CF	53 ± 1	8 ± 1  (loss of acetic acid)
C=C=O.O=C1[C@H](CF)CC[C@@H]1O	78 ± 1	38 ± 1  (loss of ketene)
CC(=O)OC(C=O)CC/C=C/F	82 ± 1	23 ± 1
CC(=O)OC(=C=O)CCCCF	91 ± 1	31 ± 1

* * *

# C[C@H]1CC[C@@H]([SiH2]F)OC1
C[C@H]1CCC[Si@H](F)OC1	65 ± 1	-46 ± 1
C[C@H]1CCC[Si@@H](F)OC1	67 ± 1	-46 ± 1
CC(CO)C/C=C/[SiH2]F	79 ± 1	7 ± 1
C=C(C)CCC(O)[SiH2]F	82 ± 1	12 ± 1
CC(C=O)CCC[SiH2]F	83 ± 2	-3 ± 1
CC(C)CC[C@@H]1O[Si@@H]1F	96 ± 1	-5 ± 1

* * *

# COC1=NC(C)(CO)C1
C=C(/N=C(/C)CO)OC	40 ± 1	8 ± 1  (ring opening)
CO[C@]12C[C@](C)(CO1)N2	49 ± 1	10 ± 1
C=C(CO)CC(=N)OC	76 ± 1	-4 ± 1
C=O.COC1=NC(C)C1	97 ± 1	24 ± 1  (loss of formaldehyde)

* * *

# CC[C@H]1CC[C@@H](C(C)C)C1=O
CCC1=C(O)C(C(C)C)CC1	78 ± 1	11 ± 1  ([1,3] hydrogen shift)
CCCCCC(=C=O)C(C)C	81 ± 1	24 ± 1
C.C/C=C1/CCC(CC)C1=O	100 ± 1	18 ± 1  (loss of methane)

* * *

# C/C(=C\F)CS.COC1CON1
CO[C@H]1CON1[C@](C)(CF)CS	52 ± 1	-23 ± 1  (addition)
CO[C@H]1CON1[C@H](F)[C@@H](C)CS	77 ± 1	-27 ± 1  (addition)